Computed reactant, transition state and product (gas phase, no zero-point energy; ±2 kJ/mol)

COC(N)NOCO → CO.N=CNOCO (loss of methanol)

Start (Å)
C 1.9 -0.7 1.4
O 1.2 0.5 1.3
C -0.2 0.4 1.2
N -0.8 1.7 1.1
N -0.6 -0.4 0.0
O -0.1 0.2 -1.2
C -1.1 0.1 -2.2
O -1.2 -1.2 -2.7
H 1.9 -1.3 0.5
H 1.5 -1.3 2.2
H 2.9 -0.5 1.7
H -0.6 -0.2 2.0
H -0.5 2.2 1.9
H -0.5 2.1 0.3
H -0.2 -1.3 0.0
H -2.1 0.4 -1.7
H -0.8 0.9 -2.9
H -0.4 -1.3 -3.2

Saddle point (Å), 202 kJ/mol above the start
C 1.4 -0.5 3.1
O 1.3 0.5 2.1
C -0.2 -0.0 0.4
N -0.6 1.2 0.7
N -0.1 -0.5 -0.8
O 0.1 0.4 -1.9
C -1.1 0.3 -2.7
O -1.1 -0.9 -3.4
H 0.8 -1.4 2.9
H 1.1 -0.1 4.0
H 2.5 -0.8 3.2
H -0.2 -0.8 1.2
H -0.0 1.4 1.6
H -0.4 1.9 -0.0
H 0.4 -1.4 -1.0
H -2.0 0.4 -2.1
H -1.0 1.2 -3.4
H -0.4 -0.8 -4.1

Product (Å), 19 kJ/mol from the start
C 0.7 0.3 3.8
O 1.8 0.5 2.9
C 0.6 -0.3 -0.1
N 0.6 0.8 0.4
N 0.1 -0.8 -1.3
O -0.2 0.3 -2.2
C -1.4 0.0 -2.8
O -1.4 -1.0 -3.7
H 0.1 -0.5 3.5
H 0.1 1.2 3.9
H 1.1 0.0 4.8
H 1.1 -1.1 0.4
H 1.4 0.8 2.1
H 0.1 1.5 -0.3
H 0.7 -1.4 -1.8
H -2.2 -0.2 -2.0
H -1.7 1.0 -3.3
H -1.0 -0.7 -4.5

Changing bonds at start, saddle and product (Å; atoms numbered as listed): O2–C3 1.42, 2.27, 3.35; N4–H13 1.01, 1.06, 1.91; O2–H13 2.47, 1.64, 0.97


CCC(C)/C(C)=C\C=N → C/C=C/C=N.C=CCC

Start (Å)
C -0.0 -1.9 -2.1
C 0.5 -0.6 -1.5
C -0.0 -0.4 -0.0
C 0.6 -1.4 1.0
C 0.2 1.0 0.4
C 1.6 1.6 0.2
C -0.7 1.8 0.9
C -2.1 1.5 1.2
N -2.6 0.4 1.7
H 0.4 -2.8 -1.5
H 0.3 -2.0 -3.1
H -1.1 -2.0 -2.1
H 0.2 0.2 -2.1
H 1.6 -0.6 -1.5
H -1.1 -0.5 -0.0
H 0.3 -2.4 0.7
H 0.3 -1.2 2.0
H 1.7 -1.3 0.9
H 1.7 2.6 0.7
H 2.4 0.9 0.7
H 1.9 1.7 -0.8
H -0.5 2.9 1.2
H -2.9 2.3 0.9
H -1.9 -0.2 1.9

Saddle point (Å), 330 kJ/mol above the start
C 0.4 -2.0 -2.1
C 0.7 -0.7 -1.5
C -0.0 -0.5 -0.2
C 0.4 -1.3 1.0
C 0.2 0.9 0.6
C 1.5 1.6 0.2
C -0.9 1.7 1.0
C -2.2 1.4 1.3
N -2.8 0.2 1.4
H 0.6 -2.8 -1.4
H 0.9 -2.2 -3.0
H -0.7 -2.0 -2.3
H 0.5 0.1 -2.2
H 1.8 -0.6 -1.3
H -1.1 -0.6 -0.4
H -0.3 -1.8 1.6
H 0.5 0.3 1.6
H 1.4 -1.7 1.0
H 1.7 2.4 0.9
H 2.3 0.9 0.2
H 1.4 2.0 -0.8
H -0.6 2.7 1.3
H -2.9 2.2 1.4
H -2.1 -0.5 1.3

Product (Å), 91 kJ/mol from the start
C -0.1 -1.7 -2.6
C 0.5 -1.1 -1.4
C -0.1 -1.6 -0.1
C 0.6 -2.2 0.9
C 0.4 1.5 1.2
C 1.8 1.8 0.8
C -0.7 2.1 0.6
C -2.1 1.8 1.0
N -2.5 0.7 1.6
H 0.1 -2.7 -2.7
H 0.2 -1.2 -3.5
H -1.2 -1.6 -2.6
H 0.2 0.0 -1.4
H 1.5 -1.2 -1.3
H -1.2 -1.6 -0.0
H 0.1 -2.6 1.7
H 0.2 0.9 2.1
H 1.7 -2.3 0.8
H 2.4 2.2 1.6
H 2.2 0.8 0.6
H 1.8 2.4 -0.0
H -0.6 2.7 -0.2
H -2.8 2.5 0.8
H -1.7 0.1 1.7

Changing bonds at start, saddle and product (Å; atoms numbered as listed): C3–C5 1.51, 1.53, 3.50; C4–H17 1.09, 1.77, 3.39; C5–H17 2.71, 1.22, 1.09


C=C/C(S)=C\C → C/C=C1\SC1C

Start (Å)
C 1.2 1.4 1.5
C 0.3 0.9 0.7
C 0.3 -0.5 0.2
S 1.5 -1.6 1.0
C -0.4 -1.0 -0.8
C -1.3 -0.2 -1.7
H 2.0 0.9 1.9
H 1.1 2.5 1.8
H -0.5 1.5 0.2
H 1.2 -1.3 2.3
H -0.3 -2.1 -1.0
H -1.4 0.8 -1.4
H -1.0 -0.3 -2.7
H -2.3 -0.7 -1.6

Saddle point (Å), 188 kJ/mol above the start
C 1.2 1.1 1.7
C 0.3 0.8 0.7
C 0.3 -0.6 0.2
S 1.4 -1.6 1.1
C -0.5 -1.1 -0.8
C -1.2 -0.3 -1.8
H 2.2 1.0 1.5
H 0.9 1.9 2.4
H -0.6 1.4 0.4
H 1.2 -0.2 2.1
H -0.6 -2.1 -0.8
H -1.2 0.8 -1.6
H -0.7 -0.4 -2.8
H -2.2 -0.6 -2.0

Product (Å), 15 kJ/mol from the start
C 0.6 1.5 2.0
C -0.3 0.9 0.9
C 0.0 -0.3 0.3
S 1.2 -1.6 0.3
C -0.4 -1.2 -0.7
C -0.2 -0.9 -2.1
H 1.0 2.5 1.7
H 0.0 1.6 2.9
H -1.2 1.4 0.6
H 1.5 0.8 2.2
H -1.2 -1.9 -0.4
H 0.6 -0.3 -2.3
H -0.1 -1.8 -2.7
H -1.2 -0.4 -2.5

Changing bonds at start, saddle and product (Å; atoms numbered as listed): S4–H10 1.34, 1.80, 3.08; C1–H10 2.88, 1.31, 1.09; S4–C5 2.67, 2.71, 1.86